Isomers by computed energy, kJ/mol (gas phase, electronic energies; best shapes found; from a machine-learned potential, ±2 kJ/mol)

| isomer | energy |
|---|---|
| CC(O)C(=O)N(O)CF | 0 |
| C[C@@H]1O[C@@]1(O)N(O)CF | 112 |
| CC(O)C(=O)[NH+]([O-])CF | 121 |

---

| isomer | energy |
|---|---|
| CN(C)N(C)CN | 0 |
| CNCN(C)NC | 16 |
| [CH2-][NH+](CN)N(C)C | 242 |